Calculated barriers (electronic energies, gas phase; relative to separate molecules; closed-shell steps only)

ClC1=CCCS1.[SiH3]C1C=CC1
  [SiH3]C1=C[C@@H]([C@H]2CCS[C@@H]2Cl)C1   barrier 128 ± 3 kJ/mol  (addition)
  [SiH3]C1CC2C1C1CC[S+]2[C-]1Cl   barrier 135 ± 9 kJ/mol  (cycloaddition)
  [SiH3]C1=C[C@@H]([C@@]2(Cl)CCCS2)C1   barrier 145 ± 3 kJ/mol  (addition)
  [SiH3][C@@H]1C=C[C@H]1[C@]1(Cl)CCCS1   barrier 146 ± 3 kJ/mol  (addition)
  [SiH3][C@@H]1CC[C@H]1[C@@]1(Cl)C=CCS1   barrier 148 ± 3 kJ/mol  (addition)
  [SiH3][C@@H]1CC[C@@H]1[C@@]1(Cl)C=CCS1   barrier 153 ± 3 kJ/mol  (addition)
  [SiH3][C@H]1C[C@@H]([C@@]2(Cl)C=CCS2)C1   barrier 160 ± 4 kJ/mol  (addition)

CCOC(OC)OC=N
  C#N.CCOC(O)OC   barrier 269 ± 3 kJ/mol  (loss of hydrogen cyanide)
  C=N.CCOC(=O)OC   barrier 299 ± 3 kJ/mol
  C=C.COC(O)OC=N   barrier 309 ± 3 kJ/mol  (loss of ethylene)
  CCOC.N=COC=O   barrier 319 ± 3 kJ/mol
  CCNC=O.COC=O   barrier 321 ± 3 kJ/mol
  CCOC=O.CNC=O   barrier 356 ± 3 kJ/mol

CC[C@@H]1C[C@@H]2[C@H]1C[C@@]2(C)Cl
  C/C=C\C[C@@H]1CC[C@@]1(C)Cl   barrier 287 ± 9 kJ/mol

OC(O)C(O)C[SiH3]
  C=CC(O)O.O[SiH3]   barrier 170 ± 2 kJ/mol
  O[C@@H]1C[SiH2]O[C@@H]1O.[H][H]   barrier 189 ± 2 kJ/mol  (loss of hydrogen)
  O.O=CC(O)C[SiH3]   barrier 205 ± 2 kJ/mol  (loss of water)
  O.OC(O)/C=C\[SiH3]   barrier 286 ± 2 kJ/mol  (loss of water)
  O.O/C=C(\O)C[SiH3]   barrier 306 ± 2 kJ/mol  (loss of water)
  O=C(O)C(O)C[SiH3].[H][H]   barrier 349 ± 2 kJ/mol  (loss of hydrogen)
  C[SiH3].O=CC(O)O   barrier 375 ± 2 kJ/mol

CNC(N)(OC)OC
  CNC(=N)OC.CO   barrier 160 ± 2 kJ/mol  (loss of methanol)
  C/N=C(/N)OC.CO   barrier 180 ± 2 kJ/mol  (loss of methanol)
  C/N=C(\N)OC.CO   barrier 190 ± 2 kJ/mol  (loss of methanol)
  CN=C(OC)OC.N   barrier 254 ± 2 kJ/mol  (loss of ammonia)
  CNC(N)=O.COC   barrier 309 ± 2 kJ/mol
  CN.CNC(=O)OC   barrier 318 ± 2 kJ/mol  (loss of methylamine)

N=NC12C=NCC1=CC2
  C1=NCC2=C1CC2.N#N   barrier 58 ± 3 kJ/mol  (loss of nitrogen)
  C1=C2CC=C2CN1.N#N   barrier 71 ± 3 kJ/mol  (loss of nitrogen)
  C=CC1=C(N=N)C=NC1   barrier 116 ± 3 kJ/mol  (ring opening)
  NN1[C@@H]2N=CC3=CC[C@]321   barrier 233 ± 3 kJ/mol